Addition, calculated (gas phase, no zero-point energy; relative to separate molecules; closed-shell steps only)

reaction energy, barrier in kcal/mol
CN.O=C(Cl)CO → C[NH2+]C([O-])(Cl)CO: 0.5 ± 0.5, 0.9 ± 0.5
CC(C)OC=S.N=c1occn1O → CC(C)OC(S)/N=c1\occn1O: -3.7 ± 0.9, 32.9 ± 0.9
CP(C)CC(=O)Cl.N → CP(C)CC(N)(O)Cl: -3.1 ± 0.6, 35.6 ± 0.6
C=CO.CCC(=O)Cl → C/C=C(\Cl)OC(C)O: -1.6 ± 0.6, 36.3 ± 0.6
CCC(=O)Cl.CS → CCC(O)(Cl)SC: -4.4 ± 0.5, 39.4 ± 0.5
C1=CCC=C1.CC(=O)Cl → C=C(Cl)OC1C=CCC1: 9.0 ± 0.6, 39.8 ± 0.6
C=P.CS(=O)(=O)CC(=O)Cl → C=S(=O)(CC(=O)Cl)OPC: 12.3 ± 0.8, 41.8 ± 0.8
C#N.O=C(Cl)Cc1ccc(Cl)cc1 → N=CO/C(Cl)=C\c1ccc(Cl)cc1: 9.8 ± 0.9, 42.1 ± 0.9
C=CC=C.O=C(Cl)CBr → C=C=CCC(O)(Cl)CBr: -0.6 ± 0.6, 43.9 ± 0.6
C=CC(=C)C.COCCC(=O)Cl → C=C=C(C)CC(O)(Cl)CCOC: 1.2 ± 0.8, 47.8 ± 0.8
CCO.N#Cc1ccc(CC(=O)Cl)cc1 → CCOC(=N)c1ccc(CC(=O)Cl)cc1: -13.3 ± 1.1, 51.2 ± 1.1
O=C(Cl)CS.Oc1ccccc1 → O=C(Cl)CSC1C=CC(O)=CC1: 7.6 ± 0.8, 55.9 ± 2.2
C=CO.CC(C)CC(=O)Cl → CC(C)CC(Cl)OCC=O: -2.3 ± 0.7, 58.3 ± 0.7
C#N.O=C(Cl)CC(F)(F)F → [C-]#[N+]C(O)(Cl)CC(F)(F)F: 14.7 ± 0.7, 64.7 ± 0.7
O=C(Cl)CCF.c1ccoc1 → O=C(Cl)C[C@H](F)[C@@H]1C=CCO1: -7.5 ± 0.8, 65.5 ± 0.8